Calculated barriers (electronic energies, gas phase; closed-shell steps only)

Reactions of CCC=C=C=C(C)CO
→ C=O.CC#C/C=C\CC: activation energy 171 ± 2 kJ/mol  (loss of formaldehyde)
→ C=O.CC=C=C=CCC: activation energy 288 ± 9 kJ/mol  (loss of formaldehyde)

---

Reactions of N#C/C=N/C(=O)CCC#N
→ N#CC1N=C2CCC(=N1)O2: activation energy 309 ± 3 kJ/mol
→ N#CC/N=C1/OC1CC#N: activation energy 310 ± 3 kJ/mol

---

Reactions of NC(=O)CC(=O)/N=C\B(O)O
→ NC(=O)CC1(O)N=CB(O)O1: activation energy 162 ± 3 kJ/mol
→ N=CB(O)OC(=O)CC(N)=O: activation energy 377 ± 3 kJ/mol

---

Reactions of CCC1O/C1=[S+]\[c-]1ccc(Cl)n1
→ CC/C=C([O-])\[S+]=C1/C=CC(Cl)=N1: activation energy 64 ± 9 kJ/mol  (ring opening)
→ CC/C=C([O-])/[S+]=C1\C=CC(Cl)=N1: activation energy 73 ± 9 kJ/mol  (ring opening)

---

Reactions of NC1=C(S)C(S)O1
→ NC(=O)/C(S)=C/S: activation energy 44 ± 2 kJ/mol  (ring opening)
→ NC(=O)C(S)C=S: activation energy 135 ± 2 kJ/mol
→ N/C(O)=C(\S)C=S: activation energy 172 ± 2 kJ/mol
→ N=C1OC=C1S.S: activation energy 273 ± 2 kJ/mol  (loss of hydrogen sulfide)

---

Reactions of C/N=C\NC1=C(C#N)C1C
→ C/N=C\N=C1\C(=C=N)C1C: activation energy 204 ± 3 kJ/mol  ([1,5] hydrogen shift)
→ CCC(=C=N/C=N\C)C#N: activation energy 313 ± 5 kJ/mol
→ C\C=C(C#N)/C=N/C=N\C: activation energy 318 ± 3 kJ/mol